Calculated relative energies of isomers, kcal/mol (gas phase, no zero-point energy; best shapes found; machine-learned potential, ±0.6 kcal/mol)

| isomer | energy |
|---|---|
| CC1BOC(S)=N1 | 0 |
| CC1BN=C(S)O1 | 12 |
| CC1BN1C(=O)S | 30 |
| CC1BN1C(O)=S | 32 |

| isomer | energy |
|---|---|
| CC(F)(C=N)CBr | 0 |
| CCC(F)(Br)C=N | 1 |
| CC(Br)(C=N)CF | 2 |
| N[C@H]1C[C@]1(F)CBr | 16 |

| isomer | energy |
|---|---|
| CBCC(F)OCC | 0 |
| B[C@H](C)[C@@H](F)OCC | 13 |
| [BH3-]C(C)/C(F)=[O+]/CC | 35 |

| isomer | energy |
|---|---|
| C=C(OCCC)C(=O)CN | 0 |
| CCCO[C@H]1C[C@H](N)C1=O | 10 |
| CCCOC1=C([O-])C[NH2+]C1 | 39 |

| isomer | energy |
|---|---|
| C/N=C/CC(=S)/N=C\O | 0 |
| CN1CC/C(=N\C=O)S1 | 4 |
| CN1CCC(=S)N1C=O | 5 |
| C=NCC/C(S)=N/C=O | 6 |
| C=NCCC(=S)/N=C/O | 7 |
| CN1CC=C(S)N1C=O | 17 |

| isomer | energy |
|---|---|
| C=C(F)C(Cl)(C#N)CC#CC | 0 |
| C=C=C1C[C@](Cl)(C#N)[C@@]1(C)F | 1 |
| C=C=C(CC(Cl)=C=N)C(=C)F | 23 |